Substitution at oxygen, calculated barrier and reaction energy (gas phase, electronic energies; reactants and products apart; closed-shell steps only)

barrier, reaction energy in kJ/mol
- CP(C)C.O=[N+]([O-])/C=C/O → CP(C)(C)=O.O=N/C=C/O: 147 ± 9, -194 ± 3
- C=[N+](C)[O-].CS(=O)/C=C/O → C=NC.CS(=O)(=O)/C=C/O: 177 ± 3, -191 ± 3
- O=[N+]([O-])/C=C/O.P → O=N/C=C/O.O=[PH3]: 177 ± 9, -99 ± 2
- C#[N+][O-].CS/C=C/O → C#N.CS(=O)/C=C/O: 195 ± 2, -149 ± 2
- C=[N+](C)[O-].O/C=C\S → C=NC.O=[SH]/C=C\O: 219 ± 3, -40 ± 2
- CS(=O)(=O)/C=C/O.P → CS(=O)/C=C/O.O=[PH3]: 314 ± 2, 6 ± 2